Hydrogen shift, calculated barrier and reaction energy (electronic energies, gas phase; closed-shell steps only; ±0.6 kcal/mol)

(barrier, reaction energy; kcal/mol)
CCC1[BH2-][NH+]=C(C)O1>>CC[C@H]1BN[C@@H](C)O1  47  -9
CC1N=CC(O)=C(O)NN1>>CC1N=[NH+][C-](O)C(O)=CN1  72  18
C/C=C1\CN(C)CN1>>C/C=C1\[CH-]N(C)C[NH2+]1  86  59
ClCN1CCO1>>ClCN1[CH-]C[OH+]1  92  92
C=C(C)[C@]1(C)OC[C@@H]1C>>C=C(C)C1(C)[OH+]C[C-]1C  93  89
[NH2+]=Cc1ccncc1>>N=Cc1cc[nH+]cc1  96  -9